[R]CS with hydrogen chloride: computed barriers for 5 substituents R (gas phase, electronic energies; relative to separate molecules; closed-shell steps only; lowest routes found; ±0.4 kcal/mol)

R = trimethylsilyl: C[Si](C)(C)CS.Cl → C[Si](C)(C)CCl.S

barrier, kcal/mol
Cl.FC(F)(F)CS → FC(F)(F)CCl.S: 75.7
C[Si](C)(C)CS.Cl → C[Si](C)(C)CCl.S: 63.8
Cl.SCCl → ClCCl.S: 63.0
Cl.NCS → NCCl.S: 29.6
Cl.N#CCS → N#CCCl.S: 71.3